Lowest calculated barriers found (electronic energies, gas phase; products apart; closed-shell steps only; ±1.7 kJ/mol)

Reactant: C=CC1(C)COC=C1C
Product: C#C.CC1=C(C)COC1
Barrier: 317 kJ/mol
Reaction energy: 167 kJ/mol

Reactant: C=CC1(C)COC=C1C
Product: C[C@@]12C=C[C@]1(C)COC2
Barrier: 448 kJ/mol
Reaction energy: 32 kJ/mol